Loss of acetaldehyde, calculated barrier and reaction energy (electronic energies, gas phase; products apart, ions in contact; closed-shell steps only; machine-learned potential)

barrier, reaction energy in kcal/mol
C=C(SCCC)[C@H](C)[C@@H](C)O → C=C(CC)SCCC.CC=O: 91.2 ± 0.8, 14.7 ± 0.8
CCOC(C)=C=C(F)NC → CC#CC(F)NC.CC=O: 52.0 ± 0.7, 9.5 ± 0.7
CC(O)SSN(C)S → CC=O.CN(S)SS: 50.7 ± 0.6, 16.2 ± 0.6
BO[C@H](Cl)OC(=S)O[C@H](C)O → BOC(Cl)OC(=O)S.CC=O: 17.5 ± 0.8, 8.1 ± 0.8
C[SiH2][C@H](C[C@@H](C)O)B(C)N → CC=O.C[SiH2]C(C)B(C)N: 92.2 ± 0.7, 13.8 ± 0.7
CCOC(O)C(=O)CC → CC/C(O)=C/O.CC=O: 62.3 ± 0.4, 21.5 ± 0.4
C=C(S)[C@H](CCS)[C@@H](C)O → C=C(S)CCCS.CC=O: 89.6 ± 0.7, 14.3 ± 0.7
C#CC(C)(CC[SiH3])OCC → C=C=C(C)CC[SiH3].CC=O: 44.9 ± 0.7, 3.8 ± 0.7
C[C@H](O)O[C@@H](Br)CO → CC=O.OCC(O)Br: 48.7 ± 0.6, 12.7 ± 0.6
CSC([O-])S(C)=O → CC=O.CSS[O-]: 34.8 ± 0.5, -7.7 ± 0.5
C[C@H](O)OC(=O)[C@@](C)(N)O → CC(N)(O)C(=O)O.CC=O: 62.2 ± 0.7, 12.7 ± 0.7